Loss of methylamine, calculated barrier and reaction energy (electronic energies, gas phase; products apart; closed-shell steps only; machine-learned potential, ±0.6 kcal/mol)

(barrier, reaction energy; kcal/mol)
CN[C@](O)(CP)[C@@H](C)O → CC(O)C(=O)CP.CN: 35.6, +10.1
CN[C@](O)(CP)[C@@H](C)O → CC(O)/C(O)=C/P.CN: 56.8, +18.4
CNN([SiH3])CC(C)C → CC(C)/C=N/[SiH3].CN: 70.4, -6.7
CN(CN)CC(O)CO → C=NCC(O)CO.CN: 80.2, +17.8
CC(O)(CN)C(=O)Cl → CC(=O)C(=O)Cl.CN: 95.7, +20.9
C/C=N/C(N)(CN)C(N)=S → C/C=N/C(=N)C(N)=S.CN: 106.3, +19.6